Computed reactions, easiest found (gas phase, electronic energies; reactants and products apart; closed-shell steps only; from a machine-learned potential)

reaction, reaction energy, barrier (eV)
OB1NC1F.SCC1C[SiH2]1 -> OB1C(F)N1[SiH2]CCCS | -2.52 ± 0.03 | 1.66 ± 0.03
C=C1CC(CC)N1N -> CCC1CC(C)=[N+]1[NH-] | 0.39 ± 0.03 | 2.08 ± 0.02
O=NC[SiH]1CO1 -> C=NO[SiH]1CO1 | -1.53 ± 0.02 | 0.54 ± 0.02
O=NC[SiH]1CO1 -> C=[SiH]OCN=O | 0.14 ± 0.02 | 1.88 ± 0.02
O=NC[SiH]1CO1 -> O/N=C\[SiH]1CO1 | -0.63 ± 0.02 | 2.18 ± 0.02
O=NC[SiH]1CO1 -> C=[Si]1CO1.N=O | 2.25 ± 0.02 | 2.59 ± 0.02
CC1NCCP1.CN=C=NC#N -> C/N=C/N=C=N[C@H]1CP[C@H](C)N1 | -0.59 ± 0.04 | 1.30 ± 0.04
COB1CC1(F)C=N -> C=C(C=N)B(F)OC | -3.17 ± 0.02 | 1.02 ± 0.02
COB1CC1(F)C=N -> COBCC(F)=C=N | -0.15 ± 0.02 | 1.39 ± 0.02
COB1CC1(F)C=N -> COB1CC(F)=CN1 | -2.67 ± 0.02 | 1.62 ± 0.03
COB1CC1(F)C=N -> C=C(F)B(C=N)OC | -0.95 ± 0.03 | 2.28 ± 0.03
COB1CC1(F)C=N -> N=CC(F)CB1CO1 | -0.46 ± 0.02 | 2.36 ± 0.02
COB1CC1(F)C=N -> COB1C=C1C=N.F | 0.11 ± 0.02 | 2.38 ± 0.02
N#COC(=N)F -> N#CF.N=C=O | -0.01 ± 0.02 | 1.51 ± 0.02
N#COC(=N)F -> N#CNC(=O)F | -1.31 ± 0.02 | 1.77 ± 0.02
N#COC(=N)F -> [C-]#[N+]NC(=O)F | 0.65 ± 0.02 | 2.10 ± 0.02
N#COC(=N)F -> N#CF.N#CO | 1.06 ± 0.02 | 2.79 ± 0.02
N#COC(=N)F -> F.N#COC#N | 1.18 ± 0.02 | 3.07 ± 0.02
CO[C@H](C)C1=C(O)[C@@H]1O -> COC(C)/C=C(\O)C=O | -1.90 ± 0.02 | 1.06 ± 0.02
CO[C@H](C)C1=C(O)[C@@H]1O -> COC(C)/C([C]O)=C/O | -0.04 ± 0.02 | 1.20 ± 0.02
CO[C@H](C)C1=C(O)[C@@H]1O -> COC(C)C1=CC1=O.O | -0.13 ± 0.02 | 1.97 ± 0.02
CO[C@H](C)C1=C(O)[C@@H]1O -> CO/C(C)=C1C=C/1O.O | 0.86 ± 0.02 | 2.74 ± 0.02
BrC1=NOCN1.CNN(S)CN -> CNN(S)CN/C(Br)=N\OCN | -0.42 ± 0.04 | 2.38 ± 0.04